Calculated relative energies of isomers, kcal/mol (electronic energies, gas phase; best shapes found; from a machine-learned potential, ±0.6 kcal/mol)

| isomer | energy |
|---|---|
| C#C/C(C=N)=N\CC | 0.0 |
| C#C[C-](C=N)/[NH+]=C/C | 13.8 |
| C#CC(=C=N)NCC | 16.6 |